Computed reactions and their energies (gas phase, no zero-point energy; closed-shell steps only; ±0.6 kcal/mol)

CCC/C(=N\C)N(C)C

| product | reaction energy (kcal/mol) |
|---|---|
| CC/C=C(\[N-]C)[NH+](C)C | +44.7 |